Isomers by computed energy, eV (gas phase, electronic energies; best shapes found; ±0.02 eV)

FC(F)=CC=S < FC1(F)[C@@H]2S[C@@H]21 < F[C@@H]1[C@H]2S[C@@]12F
0.00, 1.23, 1.75

Cc1cc(C)c(=S)oc1C < C=C1C=C(C)C(C)OC1=S < C=C1OC(=S)C(C)C=C1C < CC(=O)/C(C)=C/C(C)=C=S
0.00, 0.65, 0.67, 1.15

N=C1CC(=O)CO1 < N#CCC(=O)CO < N#C/C=C(\O)CO < N=C=CC(=O)CO < OCc1ccno1 < N=C=C/C(O)=C\O < N=C=CC1(O)CO1
0.00, 0.13, 0.31, 0.91, 1.24, 1.62, 2.05

CCN(C=O)CNC < CNCN1CCOC1 < C=CN(CO)CNC
0.00, 0.97, 1.06

N=C1BC(=C=O)CC1 < B=NC1=C(C=O)CC1 < O=C=C1CCC12BN2 < N=[BH-]C1=C(C#[O+])CC1 < OC#CCCC1=NB1
0.00, 0.35, 1.57, 2.21, 2.38

O=C(Cl)C(Br)C(=O)CCBr < O=C(Cl)/C(Br)=C(\Br)CCO < O=C(Cl)[C@@H](Br)[C@]1(Br)CCO1 < O/C(Cl)=C(/Br)C1(Br)CCO1
0.00, 0.75, 0.77, 1.43